Isomers, calculated energies in kcal/mol (gas phase, no zero-point energy; best shapes found; ±0.6 kcal/mol)

COC/C(O)=C/C(N)=O < COCC(=O)CC(N)=O < COC/C(O)=C\C(N)=O < COCC(=O)/C=C(\N)O < CO/C=C(/O)CC(N)=O < COCC(=O)CC(=N)O < CO/C=C1/CC(N)(O)O1
0.0, 2.3, 6.5, 12.3, 13.7, 16.4, 39.7

CC(=C=S)C(C)(C)O < CSC(O)=C=C(C)C < CSC#CC(C)(C)O < CS/C=C1/OC1(C)C
0.0, 15.4, 16.0, 18.3